Calculated start, saddle point and product (electronic energies, gas phase; ±0.5 kcal/mol)

CN(C)C#CCN → C#CN(C)C.C=N

Reactant (Å):
C -0.09 2.22 -0.91
N 0.79 1.08 -0.68
C 1.87 1.37 0.27
C 0.15 -0.08 -0.45
C -0.42 -1.14 -0.28
C -1.11 -2.42 -0.04
N -1.43 -2.73 1.35
H 0.51 3.05 -1.27
H -0.82 1.95 -1.67
H -0.61 2.53 0.00
H 1.48 1.63 1.26
H 2.45 2.20 -0.11
H 2.51 0.49 0.35
H -0.50 -3.23 -0.43
H -2.03 -2.43 -0.62
H -0.57 -2.76 1.89
H -1.97 -1.96 1.74

Transition state (Å), 79 kcal/mol above it:
C -0.45 2.38 -0.83
N 0.25 1.17 -0.44
C 1.39 1.43 0.43
C -0.57 0.17 -0.01
C -1.42 -0.66 0.36
C -0.29 -2.82 -0.32
N -0.47 -3.06 0.94
H 0.26 3.06 -1.32
H -1.24 2.13 -1.53
H -0.89 2.89 0.03
H 1.08 1.85 1.39
H 2.06 2.13 -0.06
H 1.93 0.50 0.61
H 0.66 -3.06 -0.78
H -1.12 -2.45 -0.89
H 0.28 -3.36 1.53
H -1.26 -2.50 1.31

Product (Å), at 20 kcal/mol:
C -1.03 2.53 -0.51
N 0.12 1.66 -0.28
C 1.18 2.30 0.48
C -0.21 0.42 0.14
C -0.49 -0.70 0.50
C 0.41 -3.88 -0.47
N -0.43 -3.95 0.49
H -0.70 3.42 -1.05
H -1.77 2.01 -1.10
H -1.49 2.84 0.44
H 0.84 2.58 1.49
H 1.51 3.19 -0.04
H 2.01 1.61 0.58
H 0.88 -4.74 -0.94
H 0.69 -2.89 -0.84
H -0.59 -4.92 0.74
H -0.72 -1.70 0.78

Changing bonds at start, saddle and product (Å; atoms numbered as listed): C5–C6 1.47, 2.53, 3.44; N7–H17 1.01, 1.04, 2.29; C5–H17 2.67, 2.08, 1.07


C=C[C@H]1C=C[C@H]1N → C=C/C=C\C=C\N (ring opening)

Reactant (Å):
C -2.32 -0.11 1.01
C -1.20 0.37 0.46
C -0.37 -0.36 -0.53
C 0.18 0.44 -1.69
C 1.46 0.32 -1.34
C 1.17 -0.55 -0.14
N 1.69 -0.09 1.13
H -2.89 0.46 1.73
H -2.70 -1.08 0.73
H -0.86 1.36 0.75
H -0.87 -1.29 -0.81
H -0.32 0.92 -2.53
H 2.39 0.66 -1.76
H 1.47 -1.59 -0.27
H 1.34 -0.65 1.89
H 1.41 0.87 1.30

Transition state (Å), 20 kcal/mol above it:
C -2.09 -0.04 1.26
C -1.14 0.38 0.41
C -0.75 -0.30 -0.81
C 0.08 0.37 -1.79
C 1.30 0.50 -1.22
C 1.30 -0.46 -0.15
N 1.86 -0.22 1.08
H -2.33 0.52 2.16
H -2.66 -0.95 1.07
H -0.61 1.30 0.64
H -1.43 -1.09 -1.12
H -0.22 0.62 -2.80
H 2.13 1.16 -1.45
H 1.23 -1.51 -0.41
H 1.82 -0.96 1.75
H 1.71 0.69 1.48

Product (Å), at -16 kcal/mol:
C -2.68 -0.68 0.89
C -1.55 -0.17 0.40
C -1.19 -0.23 -1.01
C -0.01 0.14 -1.55
C 1.20 0.56 -0.84
C 1.65 0.01 0.29
N 2.84 0.34 0.93
H -2.93 -0.58 1.94
H -3.39 -1.20 0.25
H -0.86 0.34 1.06
H -1.97 -0.57 -1.68
H 0.07 0.14 -2.63
H 1.80 1.33 -1.32
H 1.12 -0.82 0.74
H 2.87 0.14 1.91
H 3.21 1.25 0.70

Bond lengths, start to saddle to product (Å; atoms in order): C3–C6 1.60, 2.16, 3.13


C=CC(=O)CCCO.[C-]#N → C=CC([O-])(C#N)CCCO (addition)

Reactant (Å):
C 1.38 2.42 1.57
C 0.48 1.86 0.76
C 0.65 0.45 0.33
O 1.66 -0.20 0.61
C -0.50 -0.11 -0.46
C -0.32 -1.49 -1.08
C -0.25 -2.66 -0.10
O 1.04 -2.87 0.45
H 2.24 1.86 1.91
H 1.28 3.45 1.89
H -0.39 2.39 0.39
H -0.76 0.64 -1.21
H -1.37 -0.09 0.21
H -1.17 -1.65 -1.74
H 0.58 -1.51 -1.70
H -0.51 -3.59 -0.62
H -0.99 -2.51 0.69
H 1.42 -1.99 0.59
C -2.16 2.58 -1.97
N -2.18 2.89 -0.83

Transition state (Å), 5 kcal/mol above it:
C 1.36 2.48 1.55
C 0.40 2.03 0.74
C 0.45 0.65 0.16
O 1.48 -0.03 0.30
C -0.90 -0.05 0.07
C -0.92 -1.29 -0.82
C -0.49 -2.58 -0.14
O 0.87 -2.63 0.21
H 2.22 1.85 1.76
H 1.32 3.47 1.98
H -0.46 2.63 0.49
H -1.65 0.67 -0.26
H -1.16 -0.33 1.10
H -1.94 -1.44 -1.19
H -0.28 -1.10 -1.69
H -0.70 -3.42 -0.81
H -1.12 -2.72 0.76
H 1.20 -1.71 0.26
C 0.29 1.47 -1.84
N 0.19 1.92 -2.92

Product (Å), at -5 kcal/mol:
C 1.04 2.32 1.79
C 0.28 2.05 0.73
C 0.45 0.74 -0.05
O 1.45 -0.03 0.41
C -0.94 0.04 -0.06
C -1.03 -1.24 -0.88
C -0.34 -2.46 -0.27
O 1.06 -2.43 -0.36
H 1.80 1.60 2.07
H 0.91 3.23 2.36
H -0.49 2.73 0.40
H -1.69 0.75 -0.41
H -1.16 -0.17 0.99
H -2.09 -1.49 -1.00
H -0.63 -1.08 -1.88
H -0.68 -3.36 -0.79
H -0.67 -2.55 0.78
H 1.32 -1.50 -0.05
C 0.69 1.19 -1.49
N 0.87 1.52 -2.59

Bond lengths, start to saddle to product (Å; atoms in order): C3–C19 4.21, 2.17, 1.53